Computed reactions and their energies (gas phase, electronic energies; reactants and products apart; closed-shell steps only; machine-learned potential)

From CC(F)=C=C1C=COCO1
→ C=O.CC(F)=C=C=CC=O: energy change 29.2 ± 0.7 kcal/mol
→ C=C=C=C1C=COCO1.F: energy change 18.8 ± 0.7 kcal/mol
→ C=C(F)/C=C1\C=COCO1: energy change -18.2 ± 0.7 kcal/mol
→ C=C(F)C1=C2OCOCC21: energy change 35.5 ± 0.7 kcal/mol


From C=C/C=C(\C(=O)S(C)=O)c1ccc(C)cc1
→ Cc1ccc(C2=C(S(C)=O)OCC=C2)cc1: energy change -0.1 ± 1.1 kcal/mol


From C=CC/C(=C/OC(=C)C)SC
→ C#CC.C=CCC(C=O)SC: energy change 23.3 ± 0.8 kcal/mol
→ C#C.C=C(C)OCC(=C)SC: energy change 40.2 ± 0.8 kcal/mol
→ C=C[C@@H]1[C@@H](OC(=C)C)[C@@H]1SC: energy change 6.0 ± 0.8 kcal/mol
→ C=CCC(C=O)(SC)C(=C)C: energy change -13.4 ± 0.8 kcal/mol


From C=C=C(Cl)NC.F/C=C1\CC=N1
→ C=C(/C(Cl)=[NH+]\C)C1C/C(=C\F)[N-]1: energy change -3.0 ± 2.2 kcal/mol
→ C=C1[C@@H](F)C2=N[C@@H](C2)[C@]1(Cl)NC: energy change -23.6 ± 0.8 kcal/mol
→ C=C1[C@@H](F)C2=N[C@@H](C2)[C@@]1(Cl)NC: energy change -19.5 ± 0.8 kcal/mol
→ C#C[C@@](Cl)(NC)[C@@H]1C/C(=C\F)N1: energy change -28.3 ± 0.8 kcal/mol


From CC(=S)N=S.CC1=NC1N=O
→ CC1=N[S+](/N=C(/C)[S-])C1N=O: energy change -34.2 ± 2.1 kcal/mol
→ CC1=NC1(N=O)S/C(C)=N\S: energy change -36.7 ± 2.1 kcal/mol


From NC(=S)C#CC(F)OC[SiH3]
→ NC1=C([C@@H]2[SiH2]CO[C@H]2F)S1: energy change -3.9 ± 0.7 kcal/mol
→ N=C(S)C#CC(F)OC[SiH3]: energy change 10.8 ± 0.7 kcal/mol
→ NC(=S)C=C=CF.O=C[SiH3]: energy change 14.5 ± 0.7 kcal/mol
→ NC(S)=C=C=C(F)OC[SiH3]: energy change 21.3 ± 0.7 kcal/mol
→ C[SiH2]OC(F)C#CC(N)=S: energy change -48.3 ± 0.7 kcal/mol
→ N=C1S/C1=C\C(F)OC[SiH3]: energy change 3.7 ± 0.7 kcal/mol
→ C#CC(F)OC[SiH3].N=C=S: energy change 16.2 ± 0.7 kcal/mol